Easiest reactions found, calculated (gas phase, no zero-point energy; products apart; from a machine-learned potential)

product, barrier, reaction energy (kcal/mol)

C=C(S)C(SCF)C(C)=N
C=C([S-])C(SCF)C(C)=[NH2+]	36.0 ± 0.7	15.1 ± 0.7  ([1,5] hydrogen shift)
C=C(S)/C=C(\C)N.FC=S	47.0 ± 0.7	18.5 ± 0.7
CC(=N)C(SCF)C(C)=S	58.6 ± 0.7	-2.4 ± 0.7  ([1,3] hydrogen shift)
C=C=S.CC(=N)CSCF	88.6 ± 0.7	23.6 ± 0.7

* * *

C=C(Cl)C(C)CCO
C=C1OCCC1C.Cl	50.4 ± 0.6	3.0 ± 0.6  (loss of hydrogen chloride)
C[C@@H]1CCO[C@]1(C)Cl	56.8 ± 0.6	-18.7 ± 0.6
C[C@@H]1CCOC[C@H]1Cl	70.4 ± 0.6	-14.4 ± 0.6
C#CC(C)CCO.Cl	70.7 ± 0.6	30.6 ± 0.6  (loss of hydrogen chloride)
C=C=C(C)CCO.Cl	71.2 ± 0.6	28.3 ± 0.6  (loss of hydrogen chloride)
C[C@@H]1C[C@@H](O)C[C@H]1Cl	72.0 ± 2.1	-17.0 ± 0.6
C=CC(C)C(=C)Cl.O	72.2 ± 0.6	12.5 ± 0.6  (loss of water)
C[C@@H]1CCOC[C@@H]1Cl	73.4 ± 0.6	-12.8 ± 0.6
C=C(Cl)C(C)C.C=O	95.0 ± 0.6	18.0 ± 0.6  (loss of formaldehyde)

* * *

BC/C(=N\C)C1CCC1
[BH3-]CC(=[N+]=C)C1CCC1	41.0 ± 0.7	24.8 ± 0.6  ([1,5] hydrogen shift)
BCC(NC)=C1CCC1	68.1 ± 0.6	4.6 ± 0.6  ([1,3] hydrogen shift)